Lowest calculated barriers found (gas phase, no zero-point energy; reactants and products apart; closed-shell steps only; from a machine-learned potential)

reaction, barrier, reaction energy (kJ/mol)
CC/N=C(\OC)C(C)C(C)C>>C.C/C=N/C(=O)C(C)C(C)C  279 ± 3  -27 ± 3
C=C1C(=O)C1OC>>C=C=COC.[C-]#[O+]  150 ± 9  -85 ± 1
C=C1C(=O)C1OC>>C=O.CC1=CC1=O  176 ± 1  -23 ± 1
C=C1C(=O)C1OC>>C=C1C=C1O.C=O  269 ± 3  +76 ± 1
C/C(N)=C(/C)Cl.CC1CP1CCl>>C/C(Cl)=C(/C)NCC(C)PCCl  258 ± 9  -44 ± 4
C/C(N)=C(/C)Cl.CC1CP1CCl>>C[C@@H](N)[C@@](C)(Cl)[C@]1(C)CP1CCl  401 ± 4  -70 ± 4
C=COC.COCc1ccccc1>>COC[C@]12C=C[C@H](C=C1)C[C@@H]2OC  164 ± 2  +18 ± 2
O=C=C1CCN2CN2C1=O>>O=C=C1CCNC=NC1=O  276 ± 3  -178 ± 3
O=C=C1CCN2CN2C1=O>>O=C=C1CCN2[CH-][N+]2=C1O  304 ± 3  +250 ± 3
CCO.COCCOC>>CO.COCCCCO  405 ± 2  -44 ± 2
CCO.COCCOC>>CCCOCCOC.O  426 ± 8  -61 ± 2